Calculated reactions (electronic energies, gas phase; relative to the pair in contact; products in contact; machine-learned potential, ±0.016 eV)

reactant: C=C[O:1][CH3:2].[Br-:3]
product: C=C[O-:1].[CH3:2][Br:3]
bonds: broken O1–C2; formed C2–Br3
barrier: 1.50 eV
reaction energy: 1.30 eV

reactant: C=[CH:1][O:2]C.[Br-:3]
product: C=[CH:1][Br:3].C[O-:2]
bonds: broken C1–O2; formed C1–Br3
barrier: 3.25 eV
reaction energy: 2.48 eV